Hydrogen shift, calculated barrier (gas phase, electronic energies; closed-shell steps only; machine-learned potential, ±3 kJ/mol)

(barrier; kJ/mol)
C=C1CC=C(Cl)CN1 → C=C1[CH-]C=C(Cl)C[NH2+]1: 301
C#CC1=NC(=O)CC1=C=S → C#Cc1[nH]c([O-])cc1C#[S+]: 332
C=NC1=CC[SiH2]OC1N=O → C=N[C-]1C=C[SiH2][OH+]C1N=O: 309
C=CN1CCCC1 → C=C[NH+]1C[CH-]CC1: 339
S=C1CCOC1Br → [S-][C@H]1CC=[O+][C@H]1Br: 302
CC1=C(N)NC(=O)PN1 → CC1NP=C([O-])[NH+]=C1N: 175
C=C1CNC=C(C)C1 → C=C1[CH-][NH+]=CC(C)C1: 212
CC1(C)NSC=C1S → CC1(C)N=[S+][CH-]C1S: 243
C/C=C\N1CC(OC)C1 → C/C=C\[NH+]1C[C-](OC)C1: 336
S[Si@H]1C[C@]2(Cl)C[C@@H]2N1 → S[Si@H]1C[C@]2(Cl)[CH-][C@@H]2[NH2+]1: 305
C[SiH2]N1CC(N)C(Cl)=N1 → C[SiH2][NH+]1CC(N)=C(Cl)[N-]1: 249
C[C@H]1OCC2=NOC[C@H]21 → CC1OCC2=C1C[OH+][N-]2: 298